Loss of chloride, calculated (electronic energies, gas phase; relative to separate molecules; closed-shell steps only; from a machine-learned potential, ±0.7 kcal/mol)

barrier in kcal/mol
CCC1=N[C@](N)(Cl)[C@H](N)N1 | CCC1=NC([NH3+])C(N)=N1.[Cl-] | 44.5
CCC1=N[C@](N)(Cl)[C@H](N)N1 | CCC1=[NH+]C(N)C(=N)N1.[Cl-] | 61.6
NC(=O)C(Cl)(CS)N1CC1 | C=[N+]1COC(N)=C1CS.[Cl-] | 66.9
CC(=O)NCl.COO | CC(=O)[NH+]=O.CO.[Cl-] | 48.8